Calculated reactions and barriers (electronic energies, gas phase; products apart; ±0.5 kcal/mol)

C1P[CH2:3][CH:2]([F:1])S1>>C1P[CH:3]=[CH:2]S1.[FH:1]
broken F1–C2, C3–H4; formed F1–H4
barrier 51 kcal/mol; reaction energy +10 kcal/mol

FC1C[PH:1][CH2:2][S:3]1>>FC(C[P:1]=[CH2:2])[SH:3]
broken P1–H4, C2–S3; formed S3–H4
barrier 61 kcal/mol; reaction energy +21 kcal/mol

C1S[CH:2]([F:1])[CH2:3][PH:4]1>>C(S[CH:2]=[CH2:3])[PH:4][F:1]
broken F1–C2, C3–P4; formed F1–P4
barrier 67 kcal/mol; reaction energy +2 kcal/mol

F[CH:1]1[CH2:2]PC[S:3]1>>F/[CH:1]=[CH:2]\PC[SH:3]
broken C1–S3, C2–H4; formed S3–H4
barrier 77 kcal/mol; reaction energy +22 kcal/mol

C1P[CH2:3][S:4][CH:2]1[F:1]>>C(P[CH2:3][F:1])[CH:2]=[S:4]
broken F1–C2, C3–S4; formed F1–C3
barrier 83 kcal/mol; reaction energy +23 kcal/mol